Isomers by computed energy, kcal/mol (electronic energies, gas phase; best shapes found)

isomer,energy
C=C1CCC(=S)N1C,0.0
CC1C[C]N(C)C1=S,41.6 ± 0.6
C#CN(C)C(=S)CC,45.3 ± 0.6
CN1[C]CCCC1=S,49.2 ± 0.6
C#CN(C)/C(S)=C/C,62.5 ± 0.6
C=C=[N+](C)/C([S-])=C/C,73.1 ± 0.6

isomer,energy
O=C1OCCC=C1Cl,0.0
C=C/C=C(/Cl)C(=O)O,5.1 ± 0.6
O=C1O[C@@H]2C[C@@H]2[C@@H]1Cl,10.4 ± 0.6
OC1=C(Cl)[C@H]2C[C@H]2O1,32.8 ± 0.6
O=C(O)C(Cl)C1C=C1,40.3 ± 0.6
O=C=C(Cl)[C@H]1C[C@H]1O,43.9 ± 0.6

isomer,energy
CCCSC1CCOC1,0.0
C=C(CCO)SCCC,4.2 ± 0.6
C=C([CH-]CO)[SH+]CCC,74.5 ± 0.6

isomer,energy
CC1(O)CCN(CCl)C(=O)N1,0.0
CC(=O)CCN(CCl)C(N)=O,5.3 ± 0.8
CCN(CCl)C(=O)NC(C)=O,6.9 ± 0.8
C=CC(C)(O)NC(=O)NCCl,18.2 ± 0.8
CC(=O)CCN(CCl)C(=N)O,22.0 ± 0.8
CC(O)(CCNCCl)N=C=O,22.8 ± 0.8
CC(=O)CC[NH+](CCl)C(=N)[O-],35.2 ± 0.8

isomer,energy
C=CN1CNC(=O)C1=O,0.0
C=CN1CN=C(O)C1=O,5.2 ± 0.6
C=CN(C=O)CN=C=O,10.2 ± 0.6
C=C/N=C/NC(=O)C=O,26.0 ± 0.6
C=CN(C=N)C(=O)C=O,29.7 ± 0.6
C=C[NH+]1CN=C([O-])C1=O,55.4 ± 0.6
O=C1C2=NCN1CCO2,77.2 ± 0.6

isomer,energy
C=C(C=C=O)N(C)C(C)=O,0.0
CC1OCC(=C=C=O)N1C,15.3 ± 0.7
C=COC/C(C=C=O)=N/C,26.3 ± 0.7
CC1OC=C(C#CO)N1C,47.4 ± 0.7

isomer,energy
C=C(CC)NC(C)=O,0.0
CC1=NC(C)OCC1,9.0 ± 0.6
C=C1CCOC(C)N1,16.3 ± 0.6
C=CC(=C)NC(C)O,23.2 ± 0.6
C=C(CCO)/N=C/C,26.4 ± 0.6
C=COCCC(C)=N,29.7 ± 0.6
C=COCCC(=C)N,32.8 ± 0.6

isomer,energy
CC[C@]1(C(C)C)CS[C@@H](C)O1,0.0
CCC(CC)(OC=S)C(C)C,13.6 ± 0.8
C=COC(CC)(CS)C(C)C,25.6 ± 0.8

isomer,energy
COC1=CCCC1=S,0.0
COC1=CCC=C1S,3.5 ± 0.6
COC1=C(S)CC=C1,7.3 ± 0.6
CO/C=C/CC=C=S,29.8 ± 0.6
C/C=C\C(=C=S)OC,32.3 ± 0.6
C=[O+]C1=C([S-])CCC1,38.0 ± 2.1
COC12[C-]3CCC1[S+]32,62.4 ± 0.6

isomer,energy
CC[C@@H]1[C@@H](N)C[C@H]1C,0.0
C=C[C@H](CC)[C@H](C)N,0.4 ± 0.6
CCC1[C@H](C)N[C@H]1C,4.6 ± 0.6